Computed reactant, transition state and product (gas phase, no zero-point energy; ±0.6 kcal/mol)

NC1(C[SiH3])C=CCO1 → N=C(/C=C\CO)C[SiH3]

19
reactant, positions in Å
N -1.625 -1.469 0.420
C -0.567 -0.562 0.064
C -0.954 0.206 -1.196
Si 0.069 1.764 -1.428
C 0.726 -1.324 -0.051
C 1.588 -0.932 0.880
C 0.989 0.170 1.694
O -0.282 0.415 1.100
H -2.494 -0.967 0.541
H -1.407 -1.938 1.290
H -2.004 0.503 -1.125
H -0.878 -0.454 -2.061
H 1.477 1.537 -1.042
H -0.474 2.886 -0.642
H 0.039 2.149 -2.856
H 0.862 -2.104 -0.783
H 2.578 -1.325 1.050
H 1.580 1.088 1.650
H 0.873 -0.108 2.746

19
transition state, 44.9 kcal/mol above the reactant
N -1.637 -0.838 0.605
C -0.666 -0.768 -0.285
C -0.891 -0.138 -1.587
Si -0.313 1.675 -1.330
C 0.634 -1.405 -0.047
C 1.491 -1.095 0.935
C 1.219 0.056 1.857
O 0.025 0.644 1.595
H -2.481 -0.339 0.362
H -1.198 -0.532 1.520
H -1.941 -0.121 -1.881
H -0.281 -0.576 -2.375
H 1.104 1.699 -0.953
H -1.207 2.321 -0.362
H -0.480 2.313 -2.657
H 0.903 -2.136 -0.801
H 2.426 -1.640 1.014
H 2.080 0.746 1.751
H 1.307 -0.333 2.891

19
product, 6.9 kcal/mol relative to the reactant
N -1.170 0.195 0.845
C -0.429 -0.134 -0.150
C -0.934 -0.277 -1.558
Si -0.712 1.313 -2.545
C 1.018 -0.346 0.034
C 1.621 -0.714 1.174
C 0.934 -0.967 2.492
O 0.477 0.223 3.102
H -2.141 0.292 0.557
H -0.244 0.517 2.521
H -1.998 -0.520 -1.550
H -0.411 -1.083 -2.075
H 0.712 1.696 -2.573
H -1.497 2.386 -1.908
H -1.190 1.101 -3.924
H 1.624 -0.220 -0.855
H 2.696 -0.840 1.144
H 1.635 -1.425 3.185
H 0.105 -1.664 2.335

Changing bonds at start, saddle and product (Å; atoms numbered as listed): N1–H10 1.01, 1.06, 1.94; C2–O8 1.45, 2.45, 3.39; O8–H10 2.62, 1.70, 0.97